Addition: 6 computed examples (gas phase, electronic energies; relative to separate molecules; from a machine-learned potential, ±0.6 kcal/mol)

barrier, reaction energy in kcal/mol
CC(=O)O.N=CS | CC(=O)OC(N)S | 10.9 | -11.4
N=CF.c1ccoc1 | N=C(F)C1C=CCO1 | 51.3 | -7.0
C=C(Cl)C(O)Br.C=CC(=C)S | C=C(Cl)[C@@H](Br)O[C@@H](C)C(=C)S | 48.0 | -15.7
C=[N+](C)[O-].N=CC(=O)O | CN(O)COC(=O)C=N | -1.6 | -12.7
C=P.N=CCCl | CPN/C=C/Cl | 20.9 | -30.6
C=C(C)C=N.NO | C/C(=C/N)CON | 30.1 | -9.7